Calculated relative energies of isomers, kcal/mol (electronic energies, gas phase; best shapes found; machine-learned potential, ±0.7 kcal/mol)

C=NCB(C)/[NH+]=C/N[S-] < C=NCB(C)C1NSN1 < CCN1CB1C1NSN1
0.0, 63.6, 63.9

C[C@@H]1C[C@@H](C#N)SC(=O)O1 < C=CCC1N=C1OC(=O)S < C[C@@H]1C[C@H]2N=C2OC(=S)O1 < C=CCC1N=C1OC(O)=S
0.0, 59.3, 62.6, 67.8

COBC(=S)NN < COB/C(S)=N\N < COBC(S)N=N < CO[BH-]1N2[NH2+]C12S
0.0, 6.6, 14.9, 46.2

N#CCC(O)=C=NC(=O)ON < CC1=NN(C(=O)ON)C1=C=O < C=C=NC(O)=C=NC(=O)ON < C=C=NN(C#CO)C(=O)ON < C=C=NN([C]C=O)C(=O)ON
0.0, 23.0, 29.0, 64.0, 69.7

CC#C[C@@]1([C@H](C)O)N[C@H]1C < C/C=C1/O[C@@H](C)[C@@]12N[C@H]2C < CC1=[C-]C2(C(C)O)C(C)[NH+]12
0.0, 1.1, 63.6

CC(C)=C1CC[SiH]1N < CCC([Si-]=[NH2+])=C(C)C < CCC([SiH]=N)=C(C)C < CC(C)[C@@]12CC[Si@@H]1N2
0.0, 15.0, 25.3, 33.8